Isomers, calculated energies in eV (gas phase, no zero-point energy; best shapes found)

isomer,energy
CCC(C)(Br)CC,0.00
CCC(C)(C)CBr,0.07 ± 0.02
CCC(CC)CBr,0.17 ± 0.02

isomer,energy
COC1(NS)CCCC1=S,0.00
CO[C@]12CCC[C@@]1(S)SN2,0.11 ± 0.03
CCCC(=S)/C(=N\S)OC,0.34 ± 0.03
C=CC(NS)(OC)C(=C)S,1.16 ± 0.03

isomer,energy
CC/C(C)=C(/C)CO,0.00
C=C(CO)C(C)CC,0.05 ± 0.01
CC[C@H](C)[C@]1(C)CO1,0.30 ± 0.01

isomer,energy
C[C@H]1C[C@@H](C(=O)CCl)CS1,0.00
C[C@H]1C[C@H](C(=O)CCl)CS1,0.00
C[C@H]1C=C(CS)[C@H](CCl)O1,0.70 ± 0.03
C/C=C/C(CS)C(=O)CCl,0.75 ± 0.03
C/C=C/[C@H]1CSO[C@H]1CCl,1.31 ± 0.03
C/C=C/C(CS)/C(O)=C\Cl,1.37 ± 0.03

isomer,energy
CC(=O)NCl,0.00
OC/C=N/Cl,0.84 ± 0.02
ClNC1CO1,1.65 ± 0.02
ClCC1NO1,1.75 ± 0.02
N=CCOCl,1.84 ± 0.02
ClC1CON1,2.02 ± 0.02

isomer,energy
C=C(O)C(Cl)(Cl)C=N,0.00
Cl[C@@H]1ON[C@H]2C[C@]21Cl,1.37 ± 0.02
ClC1(Cl)[C@H]2C[C@@H]1NO2,1.77 ± 0.02
CC1ON[C]C1(Cl)Cl,2.10 ± 0.02